Easiest reactions found, calculated (electronic energies, gas phase; relative to separate molecules; products in contact)

{
 "reactant": "N=NP1[C@@H]2O[C@@H]21.OPSS",
 "reactions_ev": [
  {
   "product": "OPSSNNP1[C@@H]2O[C@@H]21",
   "barrier": 0.77,
   "reaction_energy": -0.76,
   "error": 0.09,
   "type": "addition"
  },
  {
   "product": "OPN[N+]#P1[C@@H]2O[C@@H]21.[S-]S",
   "barrier": 0.9,
   "reaction_energy": 0.26,
   "error": 0.03,
   "type": "substitution at phosphorus"
  }
 ]
}